Lowest calculated barriers found (gas phase, electronic energies; reactants and products apart; closed-shell steps only; machine-learned potential)

Start: C=C(C)SCS.O=NC=C=CF

| product | barrier (kcal/mol) | reaction energy (kcal/mol) |
|---|---|---|
| CC1(SCS)CON=C/C1=C\F | 18.6 ± 0.8 | -69.5 ± 0.9 |
| CC(C)(SCS)C(F)C#CN=O | 37.5 ± 0.8 | -19.8 ± 0.8 |


Start: FCN1CC1P.N=COC1CN1

| product | barrier (kcal/mol) | reaction energy (kcal/mol) |
|---|---|---|
| FCN1C[C@H]1PNCO[C@@H]1CN1 | 62.5 ± 0.9 | -16.3 ± 0.8 |
| C=N.FCN1C[C@H]1PO[C@@H]1CN1 | 84.2 ± 0.9 | -4.0 ± 0.8 |


Start: CCCP.NSCC1CN1

| product | barrier (kcal/mol) | reaction energy (kcal/mol) |
|---|---|---|
| CCCPNC(C)CSN | 66.3 ± 2.1 | -42.2 ± 0.7 |


Start: N[C@@H]1CC[C@@](N)(Cl)CC1

| product | barrier (kcal/mol) | reaction energy (kcal/mol) |
|---|---|---|
| Cl.N=C1CCC(N)CC1 | 24.3 ± 0.6 | 18.7 ± 0.6 |
| N.NC1(Cl)CC=CCC1 | 78.2 ± 0.7 | 16.1 ± 0.6 |
| Cl.NC1=CCC(N)CC1 | 80.1 ± 0.6 | 21.2 ± 0.6 |
| CCC(N)(Cl)CCC=N | 105.7 ± 0.6 | 18.4 ± 0.6 |
| CCC(N)CCC(=N)Cl | 106.9 ± 0.6 | 18.5 ± 0.6 |


Start: NC1COCCN1

| product | barrier (kcal/mol) | reaction energy (kcal/mol) |
|---|---|---|
| C1=NCCOC1.N | 60.5 ± 0.5 | 13.8 ± 0.5 |
| N=CCOCCN | 60.7 ± 0.5 | 14.9 ± 0.5 |
| NC1[CH-]OCC[NH2+]1 | 75.7 ± 0.5 | 66.0 ± 0.5 |
| C=CNC(N)CO | 82.8 ± 0.5 | 6.7 ± 0.5 |
| N/C=C/OCCN | 83.3 ± 0.5 | 16.2 ± 0.5 |
| NCC1NCCO1 | 84.8 ± 0.5 | 1.6 ± 0.5 |
| NC1=NCCOC1.[H][H] | 99.8 ± 0.5 | 20.5 ± 0.5 |


Start: C/S(#[NH+])=C(/[O-])C1=C(N)C1

| product | barrier (kcal/mol) | reaction energy (kcal/mol) |
|---|---|---|
| C=C([C]N)/C([O-])=S(\C)#[NH+] | 37.2 ± 0.7 | 5.8 ± 0.6 |